Calculated reaction energies (gas phase, electronic energies; relative to the pair in contact; products in contact; closed-shell steps only)

**C=[O+]C.O[SiH2]Cl**
* C=O.C[OH+][SiH2]Cl, reaction energy -37 ± 2 kJ/mol  (substitution at carbon)

**Cl[SiH2]c1cccs1.O=N[O-]**
* O=NO/C=C/C=C(\[S-])[SiH2]Cl, reaction energy +62 ± 3 kJ/mol
* ON(O[SiH2]Cl)c1c[c-]cs1, reaction energy +187 ± 3 kJ/mol

**COC(=O)[SiH2]Cl.O=[N+]=O**
* CO[N+](=O)[O-].[O+]#C[SiH2]Cl, reaction energy -28 ± 3 kJ/mol  (substitution at oxygen)

**NC(=O)[SiH2]Cl.O=[N+]=O**
* N[N+](=O)[O-].[O+]#C[SiH2]Cl, reaction energy -45 ± 2 kJ/mol  (substitution at nitrogen)
* N#[O+].NC(=O)[SiH](O)Cl, reaction energy -379 ± 2 kJ/mol

**ClC[SiH2]Cl.O=[N+]=O**
* N#[O+].O[SiH](Cl)CCl, reaction energy -350 ± 2 kJ/mol

**COC[SiH2]Cl.O=[N+]=O**
* C=[O+]C[SiH2]Cl.O=[NH+][O-], reaction energy -98 ± 9 kJ/mol  (hydrogen transfer between molecules)

**O=[N+]=O.O[SiH2]Cl**
* O=[NH+]O[SiH](O)Cl, reaction energy -246 ± 2 kJ/mol  (addition)
* N#[O+].[O-][OH+][SiH2]Cl, reaction energy +167 ± 2 kJ/mol  (substitution at oxygen)
* O=[N+](O)O[SiH2]Cl, reaction energy +39 ± 2 kJ/mol  (addition)

**C=[OH+].FC(F)(F)c1ccc([SiH2]Cl)cc1**
* C=O.F.F[C+](F)c1ccc([SiH2]Cl)cc1, reaction energy +18 ± 4 kJ/mol  (loss of hydrogen fluoride)
* FC(F)(F)C1=C[C@@H]2[OH+]C[C@H]1C=C2[SiH2]Cl, reaction energy +49 ± 4 kJ/mol  ([4+2] cycloaddition)

**C=[OH+].FC(F)[SiH2]Cl**
* FC(F)[SiH2][OH+]CCl, reaction energy -5 ± 2 kJ/mol
* C[OH+]C(F)(F)[SiH2]Cl, reaction energy -43 ± 2 kJ/mol  (addition)
* C=[O+][SiH2]Cl.FCF, reaction energy -130 ± 2 kJ/mol

**C=[OH+].C[Si](C)(C)[SiH2]Cl**
* C[Si](C)(C)[SiH2][Cl+]CO, reaction energy -2 ± 2 kJ/mol  (addition)
* C=[O+][SiH2][Si](C)(C)C.Cl, reaction energy +2 ± 2 kJ/mol

**C[C+](C)C.C[SiH2]Cl**
* C[C+](C)CC[SiH2]Cl.[H][H], reaction energy +107 ± 2 kJ/mol

**C[C+](C)C.FC(F)(F)O[SiH2]Cl**
* CC(C)(C)F.FC(F)=[O+][SiH2]Cl, reaction energy +51 ± 3 kJ/mol  (halogen transfer)